Easiest reactions found, calculated (electronic energies, gas phase; products apart; from a machine-learned potential)

Start: NNC1(ON=S)CP1
1. N/N=C1/CP1.O=NS; ΔE = +13.5 ± 0.6 kcal/mol, barrier 26.6 ± 0.6 kcal/mol
2. N/N=C1\CP1.O=NS; ΔE = +15.6 ± 0.6 kcal/mol, barrier 27.0 ± 0.6 kcal/mol
3. C=C(NN)PSN=O; ΔE = -22.9 ± 0.6 kcal/mol, barrier 31.5 ± 0.6 kcal/mol
4. NNC1=PC1.O=NS; ΔE = +14.8 ± 0.6 kcal/mol, barrier 32.6 ± 0.6 kcal/mol
5. NNC1=CP1.O=NS; ΔE = +27.3 ± 0.6 kcal/mol, barrier 39.9 ± 0.6 kcal/mol
6. CP/C(=N/N)ON=S; ΔE = -13.8 ± 0.6 kcal/mol, barrier 55.1 ± 2.1 kcal/mol